Loss of hydrogen cyanide, calculated (gas phase, electronic energies; products apart; closed-shell steps only; machine-learned potential)

barrier, reaction energy in kcal/mol
C=NN(C)C1=CCC(OC)C1 → C#N.C/N=C1/CCC(OC)C1: 32.4 ± 0.8, -19.7 ± 0.8
C=C=C(C=N)N=C → C#N.C=NC#CC: 44.8 ± 0.5, 13.1 ± 0.5
C=C=C(C=N)N=C → C#N.CC#CC=N: 45.6 ± 0.5, 2.4 ± 0.5
C=C=C(C=N)N=C → C#N.C=C=C=NC: 52.0 ± 0.5, 18.9 ± 0.5
OP1C=NOCC1 → C#N.OP1CCO1: 53.5 ± 0.6, -25.9 ± 0.5
C=NC(C)(C)C(=O)S → C#N.CC(C)=C(O)S: 54.1 ± 0.6, 18.4 ± 0.6
C=NN(C)C1=CCC(OC)C1 → C#N.CNC1=CCC(OC)C1: 56.1 ± 0.8, -17.5 ± 0.8
C/C(=C/C=C/Cl)SC#N → C#N.CC(=S)C=C=CCl: 67.7 ± 0.7, 35.6 ± 0.6
C=NC(=S)C(C)(C)Cl → C#N.CC(C)(Cl)C=S: 78.4 ± 0.6, 10.0 ± 0.6
N#CCCCCN → C#N.NC1CCC1: 96.6 ± 2.1, 33.0 ± 0.5
CCCCC#N → C#N.C=CCC: 101.4 ± 0.4, 31.6 ± 0.4